Isomers, calculated energies in kJ/mol (gas phase, electronic energies; best shapes found; from a machine-learned potential, ±2 kJ/mol)

isomer,energy
CC1=NC(N)=NCC1,0
CC1=CCNC(N)=N1,10
CC1=NC(=N)NCC1,11
C=C1CCNC(=N)N1,19
CC(=N)CCNC#N,60
C/C(CCN)=N/C#N,72
CC1=CC[NH2+]C(=N)[N-]1,139
CC1=[NH+]C(=N)[N-]CC1,146

isomer,energy
CC(=O)OCC(C)C,0
CC(=O)C(O)C(C)C,36
CC(C)C(C)(O)C=O,61
CC(C)=CC(C)(O)O,68
C=C(O)C(O)C(C)C,91
CC(C)[C@@H]1O[C@@]1(C)O,117